FCC1=CCC1 with 5 partners: lowest calculated barriers found (gas phase, electronic energies; relative to separate molecules; closed-shell steps only; ±3 kJ/mol)

| partner | products | barrier (kJ/mol) | reaction energy (kJ/mol) |
|---|---|---|---|
| methylborane | CBC1(CF)CCC1 | -23 | -156 |
| nitrone | CN1C[C@@]2(CF)CC[C@H]2O1 | 67 | -167 |
| cyclopentadiene | FC[C@@]12CC[C@@H]1[C@@H]1C=C[C@H]2C1 | 68 | -133 |
| 1,3-butadiene | FC[C@@]12CC=CC[C@@H]1CC2 | 87 | -201 |
| hydroxylamine | ON[C@@H]1CC[C@H]1CF | 178 | -109 |